Calculated relative energies of isomers, kcal/mol (electronic energies, gas phase; best shapes found; ±0.6 kcal/mol)

| isomer | energy |
|---|---|
| CN(C)CC/N=C/CO | 0.0 |
| CN(C)CCN1CC1O | 11.1 |
| C=CN(O)CCN(C)C | 32.3 |